Substituent effects on [R]c1ccco1 with formic acid (addition), computed (gas phase, no zero-point energy; relative to separate molecules; lowest routes found)

R = bromo: Brc1ccco1.O=CO → O=C(O)[C@@H]1C=C[C@@H](Br)O1

| R | barrier (kJ/mol) | reaction energy (kJ/mol) |
|---|---|---|
| acetoxy | 208 ± 2 | -63 ± 2 |
| chloro | 209 ± 3 | -50 ± 3 |
| bromo | 208 ± 3 | -55 ± 3 |
| aminomethyl | 205 ± 3 | -27 ± 3 |
| propynyl | 216 ± 2 | -5 ± 2 |
| trifluoromethoxy | 199 ± 4 | -63 ± 4 |
| 2-oxopropyl | 206 ± 2 | -27 ± 2 |